Calculated reactions, lowest barriers found (gas phase, electronic energies; reactants and products apart; ±0.7 kcal/mol)

reactant: CCSSC.NC(=S)/N=C\P
product: CSSCCC(P)/N=C(/N)S
barrier: 44 kcal/mol
reaction energy: -11 kcal/mol

reactant: CCSSC.NC(=S)/N=C\P
product: CCSSCS/C(N)=N\CP
barrier: 50 kcal/mol
reaction energy: -8 kcal/mol


reactant: C/N=C(\C)B(C)NSC
product: [CH2-][S+]1NB(C)C1(C)NC
barrier: 51 kcal/mol
reaction energy: +38 kcal/mol

reactant: C/N=C(\C)B(C)NSC
product: CN/C(C)=[B-](C)\N=[S+]\C
barrier: 53 kcal/mol
reaction energy: +20 kcal/mol

reactant: C/N=C(\C)B(C)NSC
product: C/N=C(\C)B(C)N.C=S
barrier: 75 kcal/mol
reaction energy: +15 kcal/mol

reactant: C/N=C(\C)B(C)NSC
product: C=CN(C)B(C)NSC
barrier: 76 kcal/mol
reaction energy: -18 kcal/mol